Computed reactions, easiest found (electronic energies, gas phase; reactants and products apart; from a machine-learned potential, ±3 kJ/mol)

COCCNN.ClC1=NSS1
* COCCN(N)C1=NSS1.Cl, Ea = 102 kJ/mol; reaction energy -69 kJ/mol
* COCCNNC1=NSS1.Cl, Ea = 117 kJ/mol; reaction energy -42 kJ/mol
* COCCNN/C(Cl)=N\SS, Ea = 165 kJ/mol; reaction energy -91 kJ/mol